Isomers, calculated energies in kcal/mol (gas phase, electronic energies; best shapes found; machine-learned potential, ±0.6 kcal/mol)

isomer,energy
C#C/N=C(/O)C(=O)C=C,0.0
O=C1[C@H]2CC=C=N[C@@]12O,31.5
Oc1nc2oc1=CCC=2,37.2